Computed reactant, transition state and product (electronic energies, gas phase; from a machine-learned potential, ±1.2 kJ/mol)

CC1C=N1 → [C-]#[N+]CC

Reactant (Å):
C 0.03 -1.54 -0.26
N 0.82 -1.05 -1.10
C -0.27 -0.15 -0.48
C 0.17 0.94 0.46
H -0.14 -2.49 0.23
H -1.07 0.10 -1.16
H -0.64 1.23 1.12
H 0.48 1.82 -0.10
H 1.01 0.60 1.07

Transition state (Å), 174 kJ/mol above it:
C 0.14 -1.84 -0.07
N 0.92 -1.13 -0.81
C -0.14 -0.20 -0.58
C 0.06 0.89 0.41
H -0.86 -1.60 0.33
H -0.89 -0.12 -1.36
H -0.87 1.43 0.61
H 0.43 0.49 1.35
H 0.80 1.60 0.05

Product (Å), at -93 kJ/mol:
C 0.89 -2.45 -0.22
N 0.24 -1.48 -0.30
C -0.53 -0.28 -0.35
C 0.16 0.85 0.39
H -1.51 -0.49 0.07
H -0.67 -0.02 -1.40
H -0.44 1.75 0.33
H 0.30 0.59 1.44
H 1.14 1.05 -0.04

Changing bonds at start, saddle and product (Å; atoms numbered as listed): C1–C3 1.45, 1.74, 2.60; C1–H5 1.08, 1.11, 3.11; C3–H5 2.45, 1.82, 1.09